Easiest reactions found, calculated (electronic energies, gas phase; reactants and products apart; closed-shell steps only)

Start: CCN(C#N)C1(C)CO1

| product | barrier (kJ/mol) | reaction energy (kJ/mol) |
|---|---|---|
| C=C(CO)N(C#N)CC | 223 ± 3 | -39 ± 3 |
| C=C.CC1(N=C=N)CO1 | 229 ± 3 | 108 ± 3 |
| CCN=C=NCC(C)=O | 229 ± 3 | -73 ± 3 |
| C=C1CO1.CCN=C=N | 278 ± 3 | 152 ± 3 |
| CCOC/C(C)=N\C#N | 305 ± 3 | -48 ± 3 |
| C=C1CO1.CCNC#N | 309 ± 3 | 135 ± 3 |

Start: C/C(=C/S)CCl.O=COC#CF

| product | barrier (kJ/mol) | reaction energy (kJ/mol) |
|---|---|---|
| CC(C=S)(CCl)/C(F)=C/OC=O | 86 ± 4 | -284 ± 4 |
| CC(C=S)(CCl)/C(=C/F)OC=O | 89 ± 4 | -275 ± 4 |
| C=C(CCl)C(S)/C(=C/F)OC=O | 121 ± 4 | -265 ± 4 |
| C[C@](C=S)(CCl)[C@H](O)OC#CF | 130 ± 4 | -27 ± 4 |
| C/C(=C\Cl)[C@H](S)[C@H](O)OC#CF | 153 ± 4 | -32 ± 4 |
| C/C(=C/SC=O)CCl.OC#CF | 159 ± 4 | -4 ± 4 |
| C=C(CCl)[C@H](S)[C@H](O)OC#CF | 161 ± 4 | -17 ± 4 |
| C/C(=C/SC(O)OC#CF)CCl | 184 ± 4 | -13 ± 4 |

Start: C=CO[C@](C)(C=C)[C@@H](C)OP

| product | barrier (kJ/mol) | reaction energy (kJ/mol) |
|---|---|---|
| C/C(=C/CCC=O)C(C)OP | 133 ± 3 | -75 ± 3 |
| C/C(=C\CCC=O)C(C)OP | 139 ± 3 | -72 ± 3 |
| C=CC(=C)C(C)OP.CC=O | 175 ± 3 | 14 ± 3 |
| C=C=C(C)C(C)OP.CC=O | 230 ± 3 | 66 ± 3 |
| C=CO[C@]1(C)CCPO[C@@H]1C | 331 ± 4 | -104 ± 3 |
| C=C[C@@]1(C)OCCPO[C@@H]1C | 377 ± 4 | -90 ± 3 |

Start: C=C/C(O)=C/O.CNC#CC=N

| product | barrier (kJ/mol) | reaction energy (kJ/mol) |
|---|---|---|
| CN=C=C(C=N)C(C)/C(O)=C/O | 118 ± 4 | -158 ± 4 |
| CNC(=C=C=N)C(C)/C(O)=C/O | 124 ± 4 | -129 ± 4 |
| CN(C#CC=N)CC/C(O)=C/O | 257 ± 4 | -89 ± 4 |

Start: CN[C@H](C)O[C@@H](N)CN

| product | barrier (kJ/mol) | reaction energy (kJ/mol) |
|---|---|---|
| C/C=N\C.NCC(N)O | 203 ± 3 | 55 ± 3 |

Start: CCC[C@H]1C[C@H]1C

| product | barrier (kJ/mol) | reaction energy (kJ/mol) |
|---|---|---|
| CCCC=C(C)C | 296 ± 8 | -39 ± 1 |

Start: C[C@]1(Cl)N=C2COC[C@H]21

| product | barrier (kJ/mol) | reaction energy (kJ/mol) |
|---|---|---|
| C/C(Cl)=N/C1=CCOC1 | 132 ± 3 | -91 ± 3 |
| C/C(Cl)=C/COCC#N | 173 ± 9 | -81 ± 3 |
| CC1=NC2=COCC21.Cl | 197 ± 3 | 104 ± 3 |
| C[C@]1(Cl)NC2=COC[C@H]21 | 325 ± 3 | 16 ± 3 |
| C[C@]1(Cl)N2[C@H]3COC[C@]321 | 348 ± 9 | 57 ± 3 |

Start: C=C1C[C@H](C)NS[C@H]1F

| product | barrier (kJ/mol) | reaction energy (kJ/mol) |
|---|---|---|
| C=C(C)C(F)S/N=C/C | 187 ± 3 | 43 ± 3 |
| CC1CC(CF)=CSN1 | 226 ± 3 | -16 ± 3 |
| C=CNSC(F)C(=C)C | 264 ± 3 | 65 ± 3 |
| C=C1[CH-][C@H](C)[NH2+]S[C@H]1F | 310 ± 3 | 289 ± 3 |
| C=C(C)C(F)S/N=C\C | 437 ± 3 | 43 ± 3 |

Start: CC(=C=N)NN.ClCC1=CS1

| product | barrier (kJ/mol) | reaction energy (kJ/mol) |
|---|---|---|
| C[C@](C#N)(NN)[C@@H]1S[C@H]1CCl | 13 ± 4 | -368 ± 3 |
| C=C(NN)C(=N)C1(CCl)CS1 | 53 ± 3 | -303 ± 3 |

Start: CCC1=C(N)NC1

| product | barrier (kJ/mol) | reaction energy (kJ/mol) |
|---|---|---|
| C=C(CC)C(=N)N | 117 ± 2 | -101 ± 2 |
| CCC1[CH-][NH+]=C1N | 256 ± 2 | 156 ± 2 |
| CCC1=C([NH-])[NH2+]C1 | 268 ± 2 | 123 ± 2 |
| CCC(=C=N)CN | 296 ± 2 | -9 ± 2 |
| C.C=C1CNC1=N | 307 ± 2 | 35 ± 2 |
| CC[C@]12CN1[C@@H]2N | 313 ± 2 | 58 ± 2 |

Start: CCC(O)C#N.FC1=CCN=N1

| product | barrier (kJ/mol) | reaction energy (kJ/mol) |
|---|---|---|
| CCC(O)C(=N)n1nccc1F | 94 ± 4 | -150 ± 4 |
| CC[C@H](O)C1=N[C@@H]2CN1N=C2F | 123 ± 4 | -9 ± 4 |
| CCC(O)(C#N)[NH+]1CC=C(F)[N-]1 | 154 ± 9 | 43 ± 4 |
| CCC(C#N)ON1CCC(F)=N1 | 256 ± 4 | 35 ± 4 |

Start: CC1(N)CC[SiH2]C1(C)C

| product | barrier (kJ/mol) | reaction energy (kJ/mol) |
|---|---|---|
| C.CC1(C)[SiH2]CCC1=N | 352 ± 9 | 53 ± 3 |
| C=CC(C)(N)C(C)(C)[SiH3] | 353 ± 3 | 105 ± 3 |
| C=C(N)CC[SiH2]C(C)C | 374 ± 9 | 48 ± 3 |
| CC(=N)CC[SiH2]C(C)C | 375 ± 3 | 29 ± 3 |
| CC[SiH2]C(C)(C)C(C)=N | 401 ± 3 | 26 ± 3 |
| C[C@H]1C[SiH2]CC[C@]1(C)N | 501 ± 9 | -21 ± 3 |